Computed reactions and their energies (gas phase, electronic energies; reactants and products apart; closed-shell steps only; from a machine-learned potential, ±0.6 kcal/mol)

From CC[C@@H]1O[C@@H]2CCSN12

| product | reaction energy (kcal/mol) | kind |
|---|---|---|
| CC/C=N\SCCC=O | -4.9 |  |
| C1=NSCC1.CCC=O | -1.1 | retro-[2+2] cycloaddition |
| CC/C=N/SCCC=O | -5.1 |  |
| C=C[C@H]1O[C@@H](CC)N1S | +20.5 |  |

From CC(C)C(C)(Cl)N=O

| product | reaction energy (kcal/mol) | kind |
|---|---|---|
| C/C(Cl)=N\O.C=CC | +10.8 | loss of propene |
| CC(C)=C(C)N=O.Cl | +11.4 | loss of hydrogen chloride |
| C=C(N=O)C(C)C.Cl | +16.4 | loss of hydrogen chloride |
| CC(Cl)C(C)(C)N=O | -2.0 |  |

From CC1=C(Cl)C1=S.CNC(=O)CF

| product | reaction energy (kcal/mol) | kind |
|---|---|---|
| CN/C(=C\F)OC1(S)C(C)=C1Cl | +26.9 | addition |
| C/N=C(/CF)OC1(S)C(C)=C1Cl | +17.9 | addition |
| C/N=C(/CF)O[C@@]1(C)C(=S)[C@@H]1Cl | +14.7 | addition |

From CC1CBN(C)N1

| product | reaction energy (kcal/mol) | kind |
|---|---|---|
| C=NBCC(C)N | -0.5 |  |
| C.CN1BCC=N1 | +5.1 | loss of methane |
| CNBCC(C)=N | -19.5 |  |
| CNB1CC(C)N1 | -33.4 |  |

From [C-]#[N+]C/C=C(\C)N

| product | reaction energy (kcal/mol) | kind |
|---|---|---|
| C#N.C=CC(=C)N | +5.2 | loss of hydrogen cyanide |
| C.[C-]#[N+]/C=C\[C]N | +52.9 | loss of methane |

From C[C@@H]1CS[C@](O)(S)C1

| product | reaction energy (kcal/mol) | kind |
|---|---|---|
| CC(CS)CC(O)=S | +3.1 |  |
| CC1CSC(=S)C1.O | +3.0 | loss of water |
| CC1CSC(=O)C1.S | +0.4 | loss of hydrogen sulfide |
| CC(CS)CC(=O)S | +0.2 |  |
| CC1C=C(O)SC1.S | +21.0 | loss of hydrogen sulfide |

From CC/N=C/NP.S=C1CCO1

| product | reaction energy (kcal/mol) | kind |
|---|---|---|
| C/C=N/[C@@H](NP)[C@]1(S)CCO1 | -3.7 | addition |
| CC/N=C/N(P)C(=S)CCO | -23.8 |  |
| CC/N=C/NPC(=S)CCO | -24.7 |  |

From C[Si](=N)C(Cl)=C=O

| product | reaction energy (kcal/mol) | kind |
|---|---|---|
| C[Si]1=C(C(=O)Cl)N1 | +51.0 |  |
| CN/[Si-]=C(/Cl)C#[O+] | +1.5 | [1,2] shift of a group |
| C[Si]#N.O=C=CCl | +78.8 |  |

From O=CCSPCO

| product | reaction energy (kcal/mol) | kind |
|---|---|---|
| C=PSCC=O.O | +7.0 | loss of water |
| O=CCSCPO | -9.6 |  |
| OCP1OCCS1 | -22.5 |  |
| O/C=C/SPCO | +6.0 | [1,3] hydrogen shift |
| OCP1SCC1O | -1.8 |  |

From C#CN(OC)[C@@H]1CO[C@@H]1C

| product | reaction energy (kcal/mol) | kind |
|---|---|---|
| C=C=N[C@@H]1CO[C@@H]1C.C=O | -38.0 | loss of formaldehyde |

From Cc1[nH+][c-]co1.O=CC1SC1=O

| product | reaction energy (kcal/mol) | kind |
|---|---|---|
| Cc1nc(C(C=O)C(O)=S)co1 | -79.5 |  |
| Cc1oc[c-][n+]1C(=O)C(S)C=O | -30.9 |  |

From C#CCN(C)CCC

| product | reaction energy (kcal/mol) | kind |
|---|---|---|
| C#CC.C=NCCC | +11.7 |  |